Reactions found by calculation (electronic energies, gas phase; products apart; closed-shell steps only)

C[C@@H:1]1[C@H:2](O)[C@H:3]1CCN → C[CH2:1]/[C:3](CCN)=[CH:2]/O (rearrangement): broken C1–C2, C3–H4; formed C1–H4; barrier 2.80 ± 0.09 eV, energy change -0.62 ± 0.02 eV

C[C@@H]1[C@H:1](O)[C@H:2]1[CH2:3]CN → CC([CH2:1]O)/[CH:2]=[CH:3]\CN (rearrangement): broken C1–C2, C3–H4; formed C1–H4; barrier 2.96 ± 0.02 eV, energy change -0.38 ± 0.02 eV

C[C@@H:1]1[C@H:2](O)[C@H:3]1CCN → C/[C:1]([CH2:2]O)=[CH:3]\CCN (rearrangement): broken C1–H4, C2–C3; formed C2–H4; barrier 3.12 ± 0.02 eV, energy change -0.32 ± 0.02 eV

C[C@@H]1[C@H:1]([OH:2])[C@H:3]1CCN → CC1[CH:1]=[C:3]1CCN.[OH2:2] (loss of water): broken C1–O2, C3–H4; formed O2–H4; barrier 3.65 ± 0.02 eV, energy change 1.46 ± 0.02 eV

C[C@@H]1[C@H](O)[C@H]1[CH2:1][CH2:2][NH2:3] → C[C@@H]1C(O)[C@H]1[CH3:1].[CH2:2]=[NH:3] (fragmentation): broken C1–C2, N3–H4; formed C1–H4; barrier 4.53 ± 0.03 eV, energy change 0.94 ± 0.02 eV

* * *

CC1=NC(=[S:1])N([OH:2])C1 → CC1=NC([SH:1])=[N+]([O-:2])C1 ([1,4] hydrogen shift): broken O2–H3; formed S1–H3; barrier 0.58 ± 0.02 eV, energy change 0.38 ± 0.02 eV

C[C:1]1=NC(=S)N(O)[CH2:2]1 → C[CH:1]1N=C([S-])[N+](O)=[CH:2]1 ([1,2] hydrogen shift): broken C2–H3; formed C1–H3; barrier 1.69 ± 0.02 eV, energy change 0.54 ± 0.02 eV

CC1=NC(=S)[N:1]([OH:2])C1 → CC1=NC(=S)[NH+:1]([O-:2])C1 ([1,2] hydrogen shift): broken O2–H3; formed N1–H3; barrier 2.64 ± 0.02 eV, energy change 1.51 ± 0.02 eV

CC1=NC(=[S:1])N(O)[CH2:2]1 → Cc1nc([SH:1])n(O)[cH:2]1 ([1,5] hydrogen shift): broken C2–H3; formed S1–H3; barrier 2.98 ± 0.03 eV, energy change 0.03 ± 0.02 eV

CC1=NC(=[S:1])[N:2](O)[CH2:3]1 → CC(/N=C1/[S:1][N:2]1O)=[CH2:3] ([1,5] shift of a group): broken N2–C3; formed S1–N2; barrier 3.09 ± 0.09 eV, energy change 2.12 ± 0.02 eV

ON1CC([CH3:1])=[N:2]C1=S → ON1CC(=[CH2:1])[NH:2]C1=S ([1,3] hydrogen shift): broken C1–H3; formed N2–H3; barrier 3.17 ± 0.03 eV, energy change -0.02 ± 0.02 eV